Isomers by computed energy, kJ/mol (gas phase, no zero-point energy; best shapes found)

| isomer | energy |
|---|---|
| CCC1(OC)CCCO1 | 0 |
| CCC(CCC=O)OC | 36 ± 2 |
| C=CCC(O)(CC)OC | 46 ± 2 |
| CC/C(=C/CCO)OC | 72 ± 2 |

| isomer | energy |
|---|---|
| O=C1C=C(CO)CCN1 | 0 |
| OCC1=CC(O)=NCC1 | 44 ± 3 |
| OCC1=C=C(O)NCC1 | 209 ± 3 |
| NCCC(=C=C=O)CO | 211 ± 3 |

| isomer | energy |
|---|---|
| C=C(C)C(N)CC(C)=S | 0 |
| C=C(C)SC/C(C)=C/N | 3 ± 3 |
| C=C(C)C(N)/C=C(/C)S | 9 ± 3 |
| C=C(S)CC(N)C(=C)C | 21 ± 3 |

| isomer | energy |
|---|---|
| C=CC#C/C(Cl)=N/N | 0 |
| N/N=C/C#C/C=C/Cl | 16 ± 2 |
| NN=C=C=C=CCCl | 94 ± 2 |

| isomer | energy |
|---|---|
| CC/C=C(/N)OC(C)=N | 0 |
| C=C(N)OC(=N)CCC | 2 ± 3 |
| C=C(N)O/C(N)=C\CC | 50 ± 3 |
| C/C=C/[C@]1(N)O[C@@]1(C)N | 54 ± 3 |
| C=C([NH-])OC(=[NH2+])CCC | 165 ± 3 |

| isomer | energy |
|---|---|
| CC(=N)OC(F)CS/N=C/N | 0 |
| C[C@]1(N)O[C@@H](F)CSN1C=N | 7 ± 3 |
| C[C@@](N)(/N=C\N)O[C@@H](F)C=S | 21 ± 3 |
| C[C@@](N)(NC=N)O[C@@H](F)C=S | 28 ± 3 |